Isomers, calculated energies in kJ/mol (electronic energies, gas phase; best shapes found; ±2 kJ/mol)

| isomer | energy |
|---|---|
| C/C(F)=C/NC(N)=O | 0 |
| C[C@@]1(F)OC(=N)[C@@H]1N | 93 |
| C[C@](O)(F)[C@H]1N=C1N | 148 |
| C[C@@]1(F)O[C@]2(N)N[C@@H]21 | 205 |

| isomer | energy |
|---|---|
| C=C/C(Cl)=C\C#N | 0 |
| N#CC1CC=C1Cl | 46 |
| C=C=C(Cl)C=C=N | 173 |
| ClC1=CCN=C=C1 | 201 |

| isomer | energy |
|---|---|
| CC(=O)NCC(C)C | 0 |
| C[C@@H]1CO[C@](C)(N)C1 | 52 |
| CC(=N)OCC(C)C | 66 |
| CC(=N)CC(C)CO | 85 |
| C=C(N)OCC(C)C | 116 |
| CC(C)[C@@H]1O[C@]1(C)N | 126 |

| isomer | energy |
|---|---|
| CCCC(C)[SiH](C)C | 0 |
| CCCC(C)C[SiH2]C | 37 |
| C[SiH2]C(C)CC(C)C | 37 |

| isomer | energy |
|---|---|
| C/C(=C\S)C(=N)N | 0 |
| C[C@]1(N)C(=N)[C@H]1S | 144 |
| C=C1C(S)C1(N)N | 160 |
| C[C@@]12N[C@@]1(N)[C@H]2S | 210 |

| isomer | energy |
|---|---|
| COC(=N)CS(C)(=O)=O | 0 |
| COC(=N)C=S(C)(=O)O | 170 |
| C=S(=O)(O)CC(=N)OC | 198 |
| COC1=NS(C)(=O)(O)C1 | 254 |